Computed activation energies (gas phase, no zero-point energy; closed-shell steps only; from a machine-learned potential)

CN[SiH2]C(C)(C)C(=O)NC
  C/N=C(/O)C(C)(C)[SiH2]NC   Ea = 48.1 ± 0.7 kcal/mol
  CN[SiH2]N(C)C(=O)C(C)C   Ea = 76.8 ± 0.7 kcal/mol
  C=N.CNC(=O)C(C)(C)[SiH3]   Ea = 80.8 ± 0.7 kcal/mol
  CN=[SiH2].CNC(=O)C(C)C   Ea = 84.8 ± 0.7 kcal/mol
  CN=C=O.CN[SiH2]C(C)C   Ea = 87.5 ± 0.7 kcal/mol

* * *

C=C/C=C/C(CC)SC
  C=CC/C=C/CC.C=S   Ea = 47.9 ± 0.6 kcal/mol
  C=C.C=CC/C=C/SC   Ea = 66.0 ± 0.6 kcal/mol
  C/C=C/C=C(\CC)SC   Ea = 89.2 ± 0.6 kcal/mol

* * *

NC1=C2[C@@H](ON1)O[C@H]2[SiH3]
  N=C(N)[C@H]1C(=O)O[C@H]1[SiH3]   Ea = 27.6 ± 2.1 kcal/mol

* * *

C[C@@H]1OC[C@H]2C[C@@H](PC=N)N21
  C=CPC=N.CC1N=CCO1   Ea = 55.6 ± 2.2 kcal/mol
  C#N.C[C@@H]1OC[C@H]2C[C@@H](P)N21   Ea = 90.4 ± 0.8 kcal/mol

* * *

C=C1C(OC)=C(C)N1C#N
  C=C=C(OC)/C(C)=N/C#N   Ea = 29.9 ± 0.7 kcal/mol
  C=C=C(OC)/C(C)=N\C#N   Ea = 39.8 ± 0.7 kcal/mol
  C=C=C(OC)C(=C)N=C=N   Ea = 49.7 ± 0.7 kcal/mol
  COC1=C(CC#N)N=C1C   Ea = 67.4 ± 0.7 kcal/mol

* * *

C[SiH](C)C=C=CN
  C[SiH](C)/C=C/C=N   Ea = 55.1 ± 0.5 kcal/mol
  C[Si](C)=C/C=C\N   Ea = 60.3 ± 0.5 kcal/mol
  C#CCN.C=[SiH]C   Ea = 64.4 ± 0.5 kcal/mol
  C=C(C=N)[SiH](C)C   Ea = 66.5 ± 0.6 kcal/mol
  C.C/[SiH]=C\C#CN   Ea = 80.6 ± 0.6 kcal/mol